Addition, calculated barrier and reaction energy (gas phase, electronic energies; relative to separate molecules; closed-shell steps only; machine-learned potential)

barrier, reaction energy in kcal/mol
C/C=C/S[SiH3].OC(Cl)CBr → C[C@H](CS[SiH3])O[C@@H](Cl)CBr: 47 ± 1, -16 ± 1
C=C1CC1=N.Cc1cn[nH]c1S → Cc1cnn(CC2CC2=N)c1S: 64 ± 1, -32 ± 1
BrC1=NCCO1.CC1C=C(Br)C1 → C[C@H]1C[C@@H](Br)[C@@H]1[C@@]1(Br)N=CCO1: 35 ± 1, -34 ± 1
CC(CBr)N=O.CCCPOC → CCCP(OC)ONC(C)CBr: 19 ± 2, -47 ± 1
C=COSO.NC1=CCP1F → CC(NC1=CCP1F)OSO: 52 ± 1, -27 ± 1
C=COSO.NC1=CCP1F → N=C1C(CCOSO)CP1F: 43 ± 1, -22 ± 1
C=NPCC.CN/C=C/S → C=NP(CC)C(S)CNC: 75 ± 1, -22 ± 1
C=NPCC.CN/C=C/S → CCPNCC(C=S)NC: 16 ± 1, -18 ± 1
S=CC1=CC1.SC1=CC1Br → S=CC1([C@H]2C(=S)[C@@H]2Br)CC1: 15 ± 1, -60 ± 1
CB(N)NS.O=C=NC#CO → CB(N)NSC(=O)N=C=CO: 27 ± 1, -32 ± 1